Calculated reaction energies (gas phase, no zero-point energy; products apart; closed-shell steps only; ±2 kJ/mol)

# C=C(C)/C=N/C(=O)COC(C)=O
1. C=C(C)/C=[NH+]/C([O-])=C/OC(C)=O; energy change 134 kJ/mol
2. C=C(C)/C=N/C1(O)COC(=C)O1; energy change 110 kJ/mol
3. C=C(C)/C=N/C(=O)CO.C=C=O; energy change 160 kJ/mol


# CP(C)/C=N\C(=O)Cc1cccs1
1. C=C1SC=C[C@H]1[C@H](N=C=O)P(C)C; energy change 26 kJ/mol
2. CP(C)C1N=C(O)Cc2sccc21; energy change -81 kJ/mol


# C#CCC(=O)N=C
1. C=C=CCN=C=O; energy change -70 kJ/mol
2. O=C=NCC1=CC1; energy change 12 kJ/mol
3. C#C/C=C(/O)N=C; energy change 36 kJ/mol
4. C#CC=C=O.C=N; energy change 123 kJ/mol
5. C#CC1O/C1=N/C; energy change 138 kJ/mol
6. C=NC1C=C=CO1; energy change 203 kJ/mol


# CCC(=O)/N=C\CCl
1. CCC1=NC(Cl)CO1; energy change -29 kJ/mol
2. C=C.O=C=NCCCl; energy change 59 kJ/mol


# C=CCC(=O)/N=C/C(N)=O
1. C=CCC(N=C=O)C(N)=O; energy change -60 kJ/mol
2. C=CCC(=O)/N=C/C(=N)O; energy change 53 kJ/mol
3. C=CCC(=O)N=C=C(N)O; energy change 181 kJ/mol
4. C=CC1O/C1=N/CC(N)=O; energy change 126 kJ/mol


# N#CCC(=O)/N=C\F
1. C=C=NC(F)N=C=O; energy change 72 kJ/mol
2. F.[C-]#[N+]C(=O)CC#N; energy change 107 kJ/mol
3. N#C/C=C(O)\N=C/F; energy change 38 kJ/mol
4. N#CC=C=O.N=CF; energy change 110 kJ/mol
5. N#CC1O/C1=N/CF; energy change 174 kJ/mol
6. O=C1CC(F)=NC=N1; energy change -16 kJ/mol
7. N=C=CC(=O)/N=C\F; energy change 79 kJ/mol